Computed reactions and their energies (electronic energies, gas phase; reactants and products apart; closed-shell steps only; machine-learned potential)

reactant: C1O[CH:2]([SiH3:1])[CH2:3][O:4]CS1
product: C(O[CH:2]=[CH2:3])SC[O:4][SiH3:1]
bonds: broken Si1–C2, C3–O4; formed Si1–O4
reaction energy: -16.5 ± 0.6 kcal/mol

reactant: C1OC[CH:2]([SiH3:1])[O:3]CS1
product: C1OC[CH2:2][SiH2:1][O:3]CS1
bonds: broken Si1–H4, C2–O3; formed Si1–O3, C2–H4
reaction energy: -42.5 ± 0.6 kcal/mol

reactant: [SiH3][CH:1]1OCSC[O:3][CH2:2]1
product: [SiH3][C:1](OCSC[OH:3])=[CH2:2]
bonds: broken C1–H4, C2–O3; formed O3–H4
reaction energy: 2.8 ± 0.6 kcal/mol

reactant: [SiH3][CH:1]1[CH2:2]OCSC[O:3]1
product: [SiH3]/[CH:1]=[CH:2]/OCSC[OH:3]
bonds: broken C1–O3, C2–H4; formed O3–H4
reaction energy: 0.7 ± 0.6 kcal/mol

reactant: [SiH3][CH:1]1[CH2:2]OCSC[O:3]1
product: [SiH3]/[CH:1]=[CH:2]\OCSC[OH:3]
bonds: broken C1–O3, C2–H4; formed O3–H4
reaction energy: 1.6 ± 0.6 kcal/mol

reactant: C1O[CH2:2][S:3]COC1[SiH3:1]
product: C(O[CH3:2])C1OC[S:3][SiH2:1]1
bonds: broken Si1–H4, C2–S3; formed Si1–S3, C2–H4
reaction energy: -23.7 ± 0.6 kcal/mol

reactant: C=[C:1]=C1C=N[CH2:2]NC1
product: C=[CH:1]C1=CN=[CH:2]NC1
bonds: broken C2–H3; formed C1–H3
reaction energy: -24.9 ± 0.6 kcal/mol

reactant: C=[C:1]=[C:2]1C=NC[NH:3]C1
product: C=[CH:1][C:2]12C=NC[N:3]1C2
bonds: broken N3–H4; formed C1–H4, C2–N3
reaction energy: 0.7 ± 0.6 kcal/mol

reactant: C=C=C1C=[N:1][CH2:2][NH:3]C1
product: C=C=C(C=[NH:1])C[N:3]=[CH2:2]
bonds: broken N1–C2, N3–H4; formed N1–H4
reaction energy: 15.2 ± 0.6 kcal/mol

reactant: COc1[nH]c[c-:1][nH+:2]1
product: COc1[nH]c[cH:1][n:2]1
bonds: broken N2–H3; formed C1–H3
reaction energy: -52.2 ± 0.5 kcal/mol

reactant: COc1[nH+][c-][cH:2][nH:1]1
product: COC1=[N:1][CH2:2][C]N1
bonds: broken N1–H3; formed C2–H3
reaction energy: -8.3 ± 0.5 kcal/mol

reactant: CO[c:1]1[nH]c[c-][nH+:2]1
product: CO[C:1]NC=C=[NH:2]
bonds: broken C1–N2
reaction energy: 19.1 ± 0.5 kcal/mol

reactant: CO[c:1]1[nH+][c-]c[nH:2]1
product: CO[CH:1]1N[C]C=[N:2]1
bonds: broken N2–H3; formed C1–H3
reaction energy: 4.9 ± 0.5 kcal/mol

reactant: CO[c:1]1[nH+][c-]c[nH:2]1
product: CO[C:1]N[C]C=[NH:2]
bonds: broken C1–N2
reaction energy: 66.2 ± 0.5 kcal/mol

reactant: C#C[C:1]1(C=[C:2]=O)[CH2:3][NH:4]1
product: C#C/[C:1](=C/[CH:2]=O)[CH:3]=[NH:4]
bonds: broken C1–N4, C3–H5; formed C2–H5
reaction energy: -18.7 ± 0.6 kcal/mol

reactant: C#C[C:1]1([CH:2]=C=O)C[NH:3]1
product: C#C[C:1](C[NH2:3])=[C:2]=C=O
bonds: broken C1–N3, C2–H4; formed N3–H4
reaction energy: -0.6 ± 0.6 kcal/mol

reactant: O=[C:4]=C[C:3]1([C:2]#[CH:1])C[NH:5]1
product: O=[C:4]1C=[C:3]2C[NH:5][C:2]2=[CH:1]1
bonds: broken C3–N5; formed C1–C4, C2–N5
reaction energy: -25.9 ± 0.6 kcal/mol

reactant: O=[C:4]=C[C:3]1([C:2]#[CH:1])[CH2:5][NH:6]1
product: O=[C:4]1C=[C:3]([CH:5]=[NH:6])[C:2]1=[CH2:1]
bonds: broken C3–N6, C5–H7; formed C1–H7, C2–C4
reaction energy: -31.8 ± 0.6 kcal/mol

reactant: O=C=CC1([C:2]#[CH:1])C[NH:3]1
product: O=C=CC12C[N:3]1[C:2]2=[CH2:1]
bonds: broken N3–H4; formed C1–H4, C2–N3
reaction energy: 4.7 ± 0.6 kcal/mol

reactant: N=C1N=C[N:2]=[CH:1]1.O=C(O)[NH:3]C=[S:4]
product: N=C1N=C[NH:2][CH:1]1[S:4]/C=[N:3]\C(=O)O
bonds: broken N3–H5; formed C1–S4, N2–H5
reaction energy: -12.7 ± 0.8 kcal/mol

reactant: N=C1[CH:1]=NC=[N:2]1.O=C(O)N[CH:3]=[S:4]
product: N=C1[C@H:1]2N=C[N:2]1[S:4][C@H:3]2NC(=O)O
bonds: formed C1–C3, N2–S4
reaction energy: 4.7 ± 0.8 kcal/mol

reactant: C1=N[CH:2]=NC1=[NH:1].O=C(O)N[CH:3]=[S:4]
product: O=C(O)N[C@@H:3]1[C@H:2]2N=CC(=N2)[NH:1][S:4]1
bonds: formed N1–S4, C2–C3
reaction energy: 28.3 ± 0.8 kcal/mol

reactant: N=C1N=C[N:2]=[CH:1]1.O=C(O)[NH:3]C=S
product: N=C1N=C[NH:2][CH:1]1[N:3](C=S)C(=O)O
bonds: broken N3–H4; formed C1–N3, N2–H4
reaction energy: -21.3 ± 0.8 kcal/mol

reactant: C1=NC=NC1=[NH:1].O=C(O)N[CH:2]=[S:3]
product: O=C(O)N[CH:2](/[N:1]=C1/C=NC=N1)[SH:3]
bonds: broken N1–H4; formed N1–C2, H4–S3
reaction energy: -8.3 ± 0.8 kcal/mol

reactant: N#CC(=C=O)[N:1]1N=C[O:2]1
product: N#CC(=C=O)/[N:1]=N/C=[O:2]
bonds: broken N1–O2
reaction energy: -43.4 ± 0.6 kcal/mol

reactant: CNC[O:1][CH:2](N)[SiH3:3]
product: CNC[O:1][SiH2:3][CH2:2]N
bonds: broken O1–C2, Si3–H4; formed O1–Si3, C2–H4
reaction energy: -37.2 ± 0.5 kcal/mol

reactant: CNC[O:1][CH:2]([SiH3])[NH2:3]
product: CNC[OH:1].[SiH3][CH:2]=[NH:3]
bonds: broken O1–C2, N3–H4; formed O1–H4
reaction energy: 15.6 ± 0.5 kcal/mol

reactant: C[NH:1]CO[CH:2](N)[SiH3:3]
product: C[N:1](CO[CH2:2]N)[SiH3:3]
bonds: broken N1–H4, C2–Si3; formed N1–Si3, C2–H4
reaction energy: -16.8 ± 0.5 kcal/mol

reactant: CNCOC([NH2:1])[SiH3:2]
product: CNCOC([NH3+:1])[SiH2-:2]
bonds: broken Si2–H3; formed N1–H3
reaction energy: 42.5 ± 0.5 kcal/mol

reactant: C=NC(N)[OH:1].N#C[O:2][C:3](N)=O
product: C=NC(N)[O:1][C:3](N)=O.N#C[OH:2]
bonds: broken O1–H4, O2–C3; formed O1–C3, H4–O2
reaction energy: -6.7 ± 0.8 kcal/mol

reactant: C=NC(O)[NH2:1].NC(=O)O[C:3]#[N:2]
product: C=NC(O)[NH:1][C:3](OC(N)=O)=[NH:2]
bonds: broken N1–H4; formed N1–C3, H4–N2
reaction energy: -33.4 ± 0.8 kcal/mol

reactant: C=NC(N)[OH:1].N#CO[C:2](N)=[O:3]
product: C=N[C@@H](N)[O:1][C@@:2](N)(OC#N)[OH:3]
bonds: broken O1–H4; formed O1–C2, H4–O3
reaction energy: 0.9 ± 0.8 kcal/mol

reactant: N#CO[C:3](N)=[O:4].N[CH:2](O)N=[CH2:1]
product: N#CO[C:3](N)([CH2:1]/N=[C:2](/N)O)[OH:4]
bonds: broken C2–H5; formed C1–C3, H5–O4
reaction energy: -17.7 ± 0.8 kcal/mol

reactant: C/C=C(/C(C)(N)C[CH3:3])[C:2]#[CH:1]
product: C/C=C1/C(C)(N)C[CH2:3][C:2]1=[CH2:1]
bonds: broken C3–H4; formed C1–H4, C2–C3
reaction energy: -28.2 ± 0.7 kcal/mol

reactant: C1[CH:2]([Cl:1])[NH:4][PH:3]1
product: C1[CH:2]2[PH:3]1=[N:4]2.[ClH:1]
bonds: broken Cl1–C2, N4–H5; formed Cl1–H5, C2–P3
reaction energy: 19.2 ± 0.3 kcal/mol

reactant: N1[CH:2]([Cl:1])[CH2:3][PH:4]1
product: N1[CH:2]2[CH:3]=[PH:4]12.[ClH:1]
bonds: broken Cl1–C2, C3–H5; formed Cl1–H5, C2–P4
reaction energy: 21.9 ± 0.3 kcal/mol

reactant: N1[CH:2]([Cl:1])[CH2:3][PH:4]1
product: N1[CH:2]([CH2:3][Cl:1])[PH:4]1
bonds: broken Cl1–C2, C3–P4; formed Cl1–C3, C2–P4
reaction energy: 7.7 ± 0.4 kcal/mol

reactant: Cl[CH:1]1[CH2:2][PH:3][NH:4]1
product: Cl[CH:1]=[CH2:2].[PH:3]=[NH:4]
bonds: broken C1–N4, C2–P3
reaction energy: 32.1 ± 0.3 kcal/mol

reactant: ClC1[CH2:1][PH:2][NH:3]1
product: ClC([CH3:1])[N:3]=[PH:2]
bonds: broken C1–P2, N3–H4; formed C1–H4
reaction energy: 5.2 ± 0.3 kcal/mol

reactant: CO[C:1]1(C)[CH2:2]C=C[NH:3][CH2:4]1
product: C(C=[NH:3])=[CH2:2].CO[C:1](C)=[CH2:4]
bonds: broken C1–C2, N3–C4
reaction energy: 30.8 ± 0.7 kcal/mol

reactant: C[O:1][C:2]1([CH3:3])CC=CNC1
product: C1=CNC[C:2](=[CH2:3])C1.C[OH:1]
bonds: broken O1–C2, C3–H4; formed O1–H4
reaction energy: 19.9 ± 0.7 kcal/mol

reactant: CO[C:1]1([CH3:2])CN[CH:4]=C[CH2:3]1
product: CO[C:1](CN[CH2:4]C=[CH2:3])=[CH2:2]
bonds: broken C1–C3, C2–H5; formed C4–H5
reaction energy: 25.5 ± 0.7 kcal/mol

reactant: CC1(O[CH3:1])CN[CH:3]=[CH:2]C1
product: C[C@]12CN[CH2:3][C@H:2](C1)[CH2:1]O2
bonds: broken C1–H4; formed C1–C2, C3–H4
reaction energy: -14.6 ± 0.6 kcal/mol

reactant: CO[C:1]1(C)CC=C[NH:2][CH2:3]1
product: CO[CH:1](C)C/C=C\[N:2]=[CH2:3]
bonds: broken C1–C3, N2–H4; formed C1–H4
reaction energy: 19.3 ± 0.6 kcal/mol

reactant: C/C(N)=[N:3]\[SiH3:4].C[N:1]=[C:2]=CC=O
product: C/C(N)=[N:3]/[C:2](=C\C=O)[N:1](C)[SiH3:4]
bonds: broken N3–Si4; formed N1–Si4, C2–N3
reaction energy: -34.9 ± 0.8 kcal/mol